Ring closure (ring of 4): 6 computed examples (gas phase, no zero-point energy; closed-shell steps only; ±0.5 kcal/mol)

barrier, reaction energy in kcal/mol
- CC(=O)C[CH+]C1CC1 → CC1=[O+]C(C2CC2)C1: 3.7, -0.7
- C=NC(=C=C=O)C(=N)F → N=C(F)C1=NCC1=C=O: 30.4, -5.9
- C=C(CC)/C(=C/C)C(C)=O → CCC1=C(C(C)=O)C(C)C1: 38.1, 2.0
- C/C=C(C)/C(Br)=N/O → CC1=C(Br)N(O)C1C: 44.1, 21.7
- CC/C=C/C(=O)/C(=C\O)CC → CC/C=C/C1=C(CC)C(O)O1: 57.1, 28.3
- NCCN/C(C=O)=C/Br → NCCNC1=COC1Br: 63.3, 28.5